Loss of acetic acid: 5 computed examples (gas phase, electronic energies; closed-shell steps only; from a machine-learned potential)

barrier in kJ/mol
CC(=O)OC(=O)C1CO1 → CC(=O)O.O=C=C1CO1: 206 ± 2
CC(=O)OC(C)OO → C=COO.CC(=O)O: 181 ± 1
CC/C=C(/C)COC(C)O → C=C(C)CCC.CC(=O)O: 199 ± 2
CC(=O)OOC(C)C=O → CC(=O)C=O.CC(=O)O: 128 ± 2
CC(=O)ON1C=CCOP1C → CC(=O)O.CP1N=C=CCO1: 220 ± 3